Computed reactions, easiest found (electronic energies, gas phase; products apart; ±0.6 kcal/mol)

reaction, barrier, reaction energy (kcal/mol)
C=CC(O/C=C/C#CC)P(C)C>>CC#CC(C=O)C/C=C/P(C)C,28,-16
C=CCO/C=C/CC(=O)O>>C=CCC(C=O)CC(=O)O,30,-18
C=CCO/C=C/CC(=O)O>>C=C[CH-]/[O+]=C\CCC(=O)O,57,+38
C=CCO/C=C/CC(=O)O>>C=CCOC/C=C\C(=O)O,67,+3
C=CCO/C=C/CC(=O)O>>C=CCO/C=C/C.O=C=O,77,-5
C=CC(S)O/C=C\Cl>>O=CC(Cl)C/C=C\S,29,-19
C=CC(S)O/C=C\Cl>>O=CC(Cl)C/C=C/S,32,-19
C=CC(S)O/C=C\Cl>>C=CC=S.O=CCCl,36,+3
C=CC(S)O/C=C\Cl>>C=CC=S.O/C=C\Cl,44,+7
C=CC(S)O/C=C\Cl>>C=C=CS.O=CCCl,55,+20
C=CC(S)O/C=C\Cl>>C[C@@H]1S[C@H]1O/C=C\Cl,58,-5
C=CC(CF)O/C=C/Cl>>O=CC(Cl)C/C=C\CF,28,-20
C=CC(CF)O/C=C/Cl>>C=C/C=C/F.O=CCCl,45,+2
C=CC(CF)O/C=C/Cl>>C=C/C=C\F.O=CCCl,47,+1
C=CC(CF)O/C=C/Cl>>C=C[C-](CF)/[O+]=C\CCl,52,+34
C=CC(CF)O/C=C/Cl>>C=C=CCF.O=CCCl,55,+17
C=CC(CF)O/C=C/Cl>>FCC1=CCC(Cl)CO1,64,-30